Lowest calculated barriers found (electronic energies, gas phase; reactants and products apart; machine-learned potential)

From CCC(=N)C(O)NC

| product | reaction energy (kcal/mol) | barrier (kcal/mol) |
|---|---|---|
| CCC(=N)C=O.CN | 17 ± 1 | 44 ± 1 |
| CCC(=N)/C=N\C.O | 18 ± 1 | 58 ± 1 |
| CCC(=N)/C=N/C.O | 10 ± 1 | 60 ± 1 |
| CC[C@]1(N)O[C@H]1NC | 14 ± 1 | 71 ± 1 |
| C/N=C\O.CCC=N | 19 ± 1 | 89 ± 1 |
| CC/C(N)=C(\O)NC | 5 ± 1 | 97 ± 1 |
| CCC(=N)C=N.CO | 21 ± 1 | 97 ± 1 |

From N=C1CCC1=N.N=CO/N=C\F

| product | reaction energy (kcal/mol) | barrier (kcal/mol) |
|---|---|---|
| N=C1CCC1(N)/N=C/O/N=C\F | -15 ± 1 | 46 ± 1 |

From COC1(N)[NH2+][B-]1(C)C(=N)O

| product | reaction energy (kcal/mol) | barrier (kcal/mol) |
|---|---|---|
| COC1(N)[NH2+][B-]1(C)C(N)=O | -16 ± 1 | 33 ± 1 |
| COC1([NH3+])N[B-]1(C)C(=N)O | 22 ± 1 | 40 ± 1 |
| CO.C[B-]1(C(=N)O)NC1=[NH2+] | 16 ± 1 | 48 ± 1 |
| CO.C[B-]1(C(=N)O)[NH2+]C1=N | 21 ± 1 | 68 ± 1 |
| COC1(N)[NH2+][B-]1(C)/N=C/O | -7 ± 1 | 88 ± 2 |